Calculated reactions (gas phase, no zero-point energy; closed-shell steps only; ±0.9 kcal/mol)

Start: CC#Cc1cc(OC(F)(F)F)[nH]n1

| product | barrier (kcal/mol) |
|---|---|
| CC#CC1=CC(OC(F)(F)F)N=N1 | 57.9 |